Isomers, calculated energies in kJ/mol (gas phase, electronic energies; best shapes found; machine-learned potential, ±2 kJ/mol)

C[C@H]1S[C@]2(C)N=C[C@@]1(C)[C@H]2O ≈ CC1=NC[C@@](C)(C=O)[C@@H](C)S1 < C[C@H]1S[C@]2(C)N=C[C@@]1(C)CO2 < C=NC(C)S/C(C)=C(/C)C=O < C=N[C@H](C)S[C@H](C)C(=C)C=O < C=C=NC[C@@](C)(C=O)[C@@H](C)S
0, 0, 13, 104, 119, 147

C=C(C#N)CC(C)=O < C=C1CC(C#N)CO1 < C=C1CC(=C=N)CO1 < C[C@@]12C[C@]1(C#N)CO2
0, 14, 130, 136

CC1=C(O)CN(S)C1=N < Cc1c(O)cn(S)c1N < CC1C(=[NH2+])N(S)C=C1[O-] < CC1=C([NH-])[NH+](S)C=C1O
0, 19, 113, 200

C#CC(=S)C(=C)C=C < C#CC(=S)C1=CCC1 < C#C/C(S)=C1/C=CC1 < C=C1C(=S)C12C=CC2
0, 21, 41, 97

O=C(Br)C1=COCC1 < O=CC1(C(=O)Br)CC1 < O=CC1=C(Br)OCC1 < O=CC1(Br)CCC1=O < O=COC(Br)=C1CC1
0, 42, 51, 64, 159

C/C(=C/C=O)NC=S < CC1C=COC(=S)N1 < CC(/C=C\O)N=C=S < CC1C=COC(S)=N1 < C[C@@H]1NC(=S)[C@H]1C=O < C=C/C=C\OC(=N)S
0, 2, 31, 38, 41, 95